Computed reactant, transition state and product (electronic energies, gas phase; from a machine-learned potential, ±0.4 kcal/mol)

ClC1COCS1 → C1=CSCO1.Cl (loss of hydrogen chloride)

Start (Å)
Cl 2.245 0.511 1.130
C 1.183 -0.064 -0.197
C 0.052 -0.925 0.352
O -0.957 -0.047 0.794
C -1.252 0.833 -0.251
S 0.348 1.271 -1.060
H 1.824 -0.610 -0.880
H 0.369 -1.523 1.200
H -0.319 -1.569 -0.453
H -1.719 1.720 0.163
H -1.897 0.366 -0.998

Saddle point (Å), 51.5 kcal/mol above the start
Cl 2.426 -0.125 1.785
C 0.863 -0.151 -0.671
C 0.052 -0.909 0.226
O -1.160 -0.235 0.494
C -1.371 0.885 -0.309
S 0.252 1.324 -1.081
H 1.860 -0.455 -0.954
H 0.809 -0.824 1.138
H -0.081 -1.964 -0.008
H -1.700 1.724 0.300
H -2.075 0.693 -1.120

Product (Å), 10.3 kcal/mol from the start
Cl 1.945 0.835 2.452
C 0.691 -0.622 -0.997
C -0.190 -1.299 -0.263
O -1.130 -0.570 0.411
C -1.214 0.720 -0.174
S 0.429 1.117 -0.863
H 1.519 -1.034 -1.545
H 1.483 1.039 1.264
H -0.225 -2.359 -0.083
H -1.495 1.437 0.588
H -1.940 0.698 -0.990

Bond lengths, start to saddle to product (Å; atoms in order): Cl1–C2 1.79, 2.91, 3.95; C3–H8 1.09, 1.19, 3.25; Cl1–H8 2.77, 1.88, 1.29